Loss of water: 25 computed examples (gas phase, no zero-point energy; products apart; closed-shell steps only)

(reaction energy; kJ/mol)
CC[C@](O)(F)[C@@H](O)NC>>CC[C@@]1(F)O[C@H]1NC.O  +128 ± 3
CN(O)C(=O)O>>CN1OC1=O.O  +150 ± 2
OC1(O)CSC1=S>>O.O=C1CSC1=S  +42 ± 2
NCN(CC(=O)O)C(=O)O>>O.O=C1CN(C(=O)O)CN1  +21 ± 3
C[C@]1(O)N[C@@H](S)[C@@](F)([SiH3])O1>>CC1=N[C@@H](S)[C@@](F)([SiH3])O1.O  +29 ± 3
C[C@H](N)[C@@](C)(N)O>>CC(=N)C(C)N.O  +64 ± 2
O=C(O)NCl>>O.O=C=NCl  +105 ± 1
CC(C)(C)NC(=O)O>>CC(C)(C)N=C=O.O  +89 ± 2
CP(C)NC(=O)O>>CP(C)N=C=O.O  +75 ± 2
C=CCNC(=O)O>>C=CCN=C=O.O  +97 ± 2
O=C(O)NC(F)F>>O.O=C=NC(F)F  +103 ± 2
COCNC(=O)O>>COCN=C=O.O  +103 ± 2
O=C(O)NCF>>O.O=C=NCF  +108 ± 2
O=CNC(=O)O>>O.O=C=NC=O  +116 ± 2
CCNC(=S)C(C)(O)PC>>CCNC(=S)/C(C)=P/C.O  +57 ± 3
C[C@H]1[C@H](S)OCC[C@@]1(C)O>>C=C1CCO[C@@H](S)[C@@H]1C.O  +66 ± 3
C#CCN(CCO)C(=O)O>>C#CCN(C=C)C(=O)O.O  +41 ± 3
C[C@H]1[C@H](S)OCC[C@@]1(C)O>>CC1=CCO[C@@H](S)[C@@H]1C.O  +61 ± 3
CP(F)[C@H](F)[C@H](O)C=O>>CP(F)/C(F)=C/C=O.O  +54 ± 3
C[C@H](O)[C@H]1CC=C(S)N1C>>C=CC1CC=C(S)N1C.O  +73 ± 3
CC=C=C(CO)CN(N)[SiH3]>>C=C(C#CC)CN(N)[SiH3].O  +49 ± 3
C/C(=C\N)C(CO)OC(C)C>>C=C(OC(C)C)/C(C)=C/N.O  +29 ± 3
COCC(O)(C=N)CF>>COC/C(C=N)=C/F.O  +64 ± 3
OC1CCCNC1>>C1=CCNCC1.O  +68 ± 2
CO[C@H](C)[C@]1(O)CN1>>COC(C)C1=CN1.O  +238 ± 2